Calculated reactions (gas phase, electronic energies; from a machine-learned potential, ±2 kJ/mol)

reaction, barrier (kJ/mol)
CCN(C)SCNP -> CCNC.PNC=S | 217
CCN(C)SCNP -> C=NP.CCN(C)S | 221
CCN(C)SCNP -> C=C.CNSCNP | 325
C=C(C)S/N=C(/C)N -> C=C(C)[SH+]/N=C(/C)[NH-] | 159
C=C(C)S/N=C(/C)N -> CC(=N)N1SC1(C)C | 236
C=C(C)S/N=C(/C)N -> C=C(N)NSC(=C)C | 265
C=C(C)S/N=C(/C)N -> C=C1CC(C)(N)NS1 | 270
C=C(C)S/N=C(/C)N -> C=CC.CC(=N)N=S | 272
C=C(C)S/N=C(/C)N -> CC1=NSC(C)(C)N1 | 275
C=C(C)S/N=C(/C)N -> C.C=C(C)SN=C=N | 428
CNC(C)(OC)C1=CON1 -> CNC(C)(OC)C(=N)C=O | 84
CNC(C)(OC)C1=CON1 -> C=O.CN/C(C)=C1\CON1 | 190